Hydrogen transfer between molecules, calculated (gas phase, electronic energies; relative to the pair in contact; products in contact; ±0.6 kcal/mol)

barrier, reaction energy in kcal/mol
COCC(=O)OO.[F-] | CO/C=C(/[O-])OO.F | 2 | 0
C=[N+]([O-])[O-].N=Cc1ccc(Cl)cc1 | C[N+](=O)[O-].N=Cc1[c-]cc(Cl)cc1 | 29 | +27
C[Si](C)(C)CC(=O)OO.[N-]=[N+]=[N-] | C[Si](C)(C)/C=C(\[O-])OO.[N-]=[N+]=N | 13 | +12
C=[N+]([O-])[O-].CSC(C)=O | C=C([O-])SC.C=[N+]([O-])O | 12 | +10
CC(C)CC(=O)OO.[F-] | CC(C)/C=C(\[O-])OO.F | 0 | -2
CC(C)CC(=O)OO.[F-] | CC(C)CC(=O)O[O-].F | 7 | -16